Loss of ethane, calculated reaction energy (electronic energies, gas phase; products apart; closed-shell steps only; machine-learned potential, ±0.02 eV)

reaction energy in eV
CCC(O)(Cl)N(C)C>>CC.CN(C)C(=O)Cl  0.01
CC[C@@H](O)[C@H](O)C(C)C>>CC.CC(C)C(O)C=O  0.56
CCNS/C=C(/O)CC>>CC.CCNSC=C=O  0.70
CCC(O)(C=N)OO>>CC.N=CC(=O)OO  0.30
CCC1(O)CN1C(C)C>>CC.CC(C)N1CC1=O  0.71
CCSP(O)CC>>CC.CCSP=O  0.43
CC[C@@H](C)[C@H](P)CC>>CC.CCC(C)C=P  0.82
CC[Si@@]1(F)PCC[C@@]1(C)Cl>>CC.CC1(Cl)CCP=[Si]1F  1.81
CC[C@@]1(O)C[C@]1(C)CSN>>CC.CC1(CSN)CC1=O  1.14